Computed reactions, easiest found (gas phase, no zero-point energy; reactants and products apart; closed-shell steps only; machine-learned potential)

reactant: FCCSSCC1CC1
product: C=CSSCC1CC1.F
barrier: 2.75 ± 0.03 eV
reaction energy: 0.55 ± 0.03 eV

reactant: FCCSSCC1CC1
product: FCC=S.SCC1CC1
barrier: 3.01 ± 0.03 eV
reaction energy: 1.34 ± 0.03 eV

reactant: FCCSSCC1CC1
product: C=CCCSSCCF
barrier: 3.02 ± 0.09 eV
reaction energy: -0.24 ± 0.03 eV

reactant: FCCSSCC1CC1
product: C=C(C)CSSCCF
barrier: 3.06 ± 0.09 eV
reaction energy: -0.39 ± 0.03 eV

reactant: FCCSSCC1CC1
product: FCCS.S=CC1CC1
barrier: 3.17 ± 0.03 eV
reaction energy: 1.07 ± 0.03 eV

reactant: FCCSSCC1CC1
product: C=CF.SSCC1CC1
barrier: 3.67 ± 0.09 eV
reaction energy: 1.08 ± 0.03 eV

reactant: FCCSSCC1CC1
product: C1CC(C2CC2)SS1.F
barrier: 3.90 ± 0.03 eV
reaction energy: -0.18 ± 0.03 eV


reactant: C=NC1=C(O)C1.CNSC#N
product: CNSC1=NCN=C2CC21O
barrier: 1.09 ± 0.03 eV
reaction energy: -1.10 ± 0.04 eV

reactant: C=NC1=C(O)C1.CNSC#N
product: CNSC1=NC2(O)CC2=NC1
barrier: 1.14 ± 0.03 eV
reaction energy: -1.38 ± 0.03 eV

reactant: C=NC1=C(O)C1.CNSC#N
product: C=N[C@@]1(NC)C[C@]1(O)SC#N
barrier: 1.99 ± 0.09 eV
reaction energy: -2.26 ± 0.03 eV

reactant: C=NC1=C(O)C1.CNSC#N
product: C=NC1CC1=O.CNSC#N
barrier: 2.13 ± 0.04 eV
reaction energy: -0.77 ± 0.03 eV